Isomers, calculated energies in kcal/mol (gas phase, no zero-point energy; best shapes found; from a machine-learned potential, ±0.5 kcal/mol)

C[C@@]1(F)C[C@@H]1[SiH2]F  0.0
C[C@@]1(F)C[C@@]1(F)[SiH3]  61.1
CC(F)CC(F)=[SiH2]  70.0